Calculated reaction path (gas phase, electronic energies; from a machine-learned potential, ±0.5 kcal/mol)

FCCCOc1ccccc1 → C=CCF.O=C1C=CC=CC1

Start (Å)
C -1.2 0.6 -3.2
C -0.3 -0.1 -2.1
C -1.1 -0.8 -1.1
F -1.9 -0.4 -3.8
O -0.3 -1.4 -0.1
C 0.2 -0.6 0.9
C 1.1 -1.2 1.8
C 1.7 -0.5 2.8
C 1.4 0.8 3.0
C 0.5 1.5 2.1
C -0.0 0.8 1.0
H -1.9 1.2 -2.7
H -0.6 1.1 -3.9
H 0.3 0.7 -1.7
H 0.4 -0.8 -2.6
H -1.8 -0.1 -0.6
H -1.6 -1.6 -1.5
H 1.3 -2.3 1.7
H 2.3 -1.0 3.5
H 1.8 1.4 3.8
H 0.3 2.5 2.2
H -0.7 1.3 0.4

Saddle point (Å), 59.0 kcal/mol above the start
C 0.4 0.8 -2.1
C 0.3 -0.7 -1.8
C -1.0 -1.3 -1.7
F 0.3 1.0 -3.5
O -1.5 -1.6 0.3
C -0.8 -0.7 1.0
C 0.6 -0.8 1.0
C 1.4 0.2 1.6
C 0.8 1.3 2.1
C -0.6 1.5 2.0
C -1.4 0.5 1.5
H -0.4 1.3 -1.6
H 1.4 1.2 -1.7
H 0.6 -0.6 -0.4
H 1.1 -1.3 -2.1
H -1.9 -0.7 -1.8
H -1.1 -2.3 -1.9
H 1.0 -1.8 0.9
H 2.5 0.0 1.7
H 1.4 2.1 2.6
H -1.0 2.4 2.4
H -2.4 0.6 1.4

Product (Å), +30.9 kcal/mol from the start
C 0.3 1.6 -2.0
C 0.2 0.1 -2.1
C -0.9 -0.6 -2.0
F 0.8 2.2 -3.1
O -1.6 -2.2 0.9
C -0.9 -1.3 1.1
C 0.6 -1.5 1.1
C 1.4 -0.3 1.3
C 0.9 0.9 1.6
C -0.6 1.0 1.7
C -1.4 0.0 1.5
H -0.6 2.0 -1.7
H 1.0 1.8 -1.2
H 0.9 -2.0 0.2
H 1.2 -0.4 -2.4
H -1.8 -0.1 -1.7
H -0.9 -1.6 -2.1
H 0.8 -2.2 2.0
H 2.5 -0.4 1.3
H 1.5 1.8 1.8
H -1.0 2.0 2.0
H -2.5 0.1 1.6

Bond lengths, start to saddle to product (Å; atoms in order): C2-H14 1.09, 1.40, 3.25; C3-O5 1.42, 2.13, 3.37; C7-H14 4.06, 1.39, 1.09


CCC[Si](C)(C)C → C=CC.C[SiH](C)C (loss of propene)

Start (Å)
C 1.2 0.4 -0.1
C 1.4 0.6 1.4
C 0.8 1.9 1.8
Si -0.4 -0.5 -0.6
C -1.9 0.3 0.1
C -0.5 -0.4 -2.5
C -0.3 -2.3 -0.1
H 1.3 1.3 -0.7
H 2.0 -0.3 -0.5
H 1.0 -0.2 2.0
H 2.5 0.7 1.6
H 1.2 2.8 1.3
H -0.3 1.9 1.6
H 0.9 2.1 2.9
H -2.8 -0.2 -0.3
H -2.0 1.4 -0.2
H -1.9 0.3 1.2
H -0.5 0.6 -2.9
H 0.4 -0.9 -3.0
H -1.4 -1.0 -2.9
H -1.2 -2.8 -0.3
H -0.2 -2.3 1.0
H 0.5 -2.8 -0.5

Saddle point (Å), 89.3 kcal/mol above the start
C 1.3 0.9 -0.7
C 1.4 0.8 0.7
C 1.1 2.0 1.5
Si -0.4 -0.5 -0.1
C -2.0 0.4 0.4
C -0.6 -0.7 -2.0
C -0.1 -2.3 0.3
H 0.8 1.7 -1.2
H 1.9 0.2 -1.3
H 0.2 -0.2 1.3
H 2.1 0.1 1.1
H 1.9 2.7 1.5
H 0.2 2.5 1.1
H 0.9 1.7 2.5
H -2.8 0.0 -0.3
H -1.9 1.4 0.2
H -2.2 0.2 1.4
H -0.8 0.3 -2.5
H 0.2 -1.2 -2.5
H -1.5 -1.3 -2.2
H -0.6 -3.0 -0.4
H -0.3 -2.6 1.3
H 1.0 -2.5 0.2

Product (Å), +28.2 kcal/mol from the start
C 2.3 1.5 -1.4
C 2.5 1.5 -0.0
C 1.8 2.4 0.9
Si -1.0 -1.0 0.3
C -2.7 -0.3 0.7
C -0.6 -0.7 -1.5
C -0.9 -2.8 0.7
H 1.6 2.2 -1.8
H 2.9 0.9 -2.0
H -0.0 -0.3 1.2
H 3.2 0.8 0.4
H 2.5 3.0 1.5
H 1.1 3.1 0.4
H 1.2 1.8 1.6
H -3.5 -0.8 0.1
H -2.8 0.8 0.5
H -3.0 -0.5 1.8
H -0.7 0.4 -1.7
H 0.4 -1.0 -1.7
H -1.4 -1.2 -2.1
H -1.7 -3.4 0.1
H -1.1 -3.0 1.8
H 0.0 -3.2 0.5

Bond lengths, start to saddle to product (Å; atoms in order): C1-Si4 1.88, 2.28, 4.52; C2-H10 1.09, 1.70, 3.33; Si4-H10 2.95, 1.62, 1.48


CC(=O)CCCCCO → C=C(O)CCCCCO ([1,3] hydrogen shift)

Start (Å)
C -1.4 0.5 -1.6
C -1.5 0.5 -0.1
C -0.3 0.0 0.7
C -1.0 -0.9 -2.1
O -1.9 -1.9 -1.7
C 1.0 0.8 0.4
C 2.2 0.3 1.0
C 2.2 0.2 2.6
O 3.1 -0.2 0.4
H -0.7 1.2 -1.9
H -2.4 0.7 -2.0
H -1.8 1.5 0.3
H -2.4 -0.1 0.2
H -0.5 0.1 1.8
H -0.1 -1.0 0.5
H -1.0 -0.9 -3.2
H 0.0 -1.1 -1.8
H -1.7 -2.7 -2.0
H 1.2 0.8 -0.7
H 0.8 1.9 0.7
H 3.2 -0.0 2.9
H 1.5 -0.5 2.9
H 1.9 1.2 3.0

Saddle point (Å), 68.3 kcal/mol above the start
C -1.4 0.3 -1.6
C -1.5 0.4 -0.1
C -0.3 0.0 0.7
C -1.1 -1.1 -2.1
O -2.1 -2.0 -1.6
C 0.9 0.8 0.3
C 2.1 0.6 1.2
C 2.2 0.3 2.6
O 3.3 0.6 0.8
H -0.6 1.0 -2.0
H -2.4 0.6 -2.1
H -1.8 1.5 0.2
H -2.4 -0.2 0.2
H -0.5 0.1 1.8
H -0.1 -1.0 0.6
H -1.0 -1.1 -3.2
H -0.1 -1.4 -1.7
H -1.9 -2.9 -1.9
H 1.2 0.7 -0.7
H 0.7 1.9 0.4
H 3.4 0.1 1.9
H 1.3 -0.1 3.2
H 2.6 1.1 3.2

Product (Å), +10.8 kcal/mol from the start
C -1.4 0.3 -1.6
C -1.6 0.6 -0.1
C -0.4 0.2 0.8
C -1.1 -1.2 -1.8
O -2.1 -2.0 -1.3
C 0.9 0.9 0.4
C 2.1 0.6 1.2
C 2.1 -0.2 2.3
O 3.2 1.3 0.8
H -0.6 0.9 -2.0
H -2.3 0.5 -2.1
H -1.8 1.7 -0.0
H -2.5 0.1 0.2
H -0.7 0.5 1.8
H -0.3 -0.8 0.8
H -1.0 -1.4 -2.9
H -0.1 -1.5 -1.4
H -1.9 -2.9 -1.4
H 1.2 0.6 -0.6
H 0.8 2.0 0.3
H 3.9 1.1 1.4
H 1.2 -0.7 2.6
H 3.0 -0.3 2.9

Bond lengths, start to saddle to product (Å; atoms in order): C8-H21 1.09, 1.49, 2.42; O9-H21 2.51, 1.27, 0.96